Isomers, calculated energies in kcal/mol (gas phase, electronic energies; best shapes found; ±0.6 kcal/mol)

isomer,energy
C=C1CC=COP1,0.0
C[C@@]12C[C@]1(C=O)P2,28.0
CC12CC1=COP2,38.3

isomer,energy
C=N/C(C)=C1/C(=C)SC1C,0.0
C=C/C(C(C)=S)=C(/C)N=C,1.7
C=C=C(C(C)=S)/C(C)=N\C,10.1
C=NC1(C)C(C)=C1C(C)=S,25.0

isomer,energy
CC1=CC/C1=N\O,0.0
C=C(C)C(=C)N=O,10.1
C=C1CC/C1=[NH+]\[O-],11.1
CC1=C(N=O)CC1,13.2
C[C@@]12C[C@@H]1/C2=N\O,27.5

isomer,energy
CCN1S[C@@H](C)O[C@H]1C,0.0
C/C=N/[C@H](C)O[C@H](C)S,1.4
C=CSN(CC)C(C)O,12.6

isomer,energy
CNC/C=C\CCCC(C)=O,0.0
C=C1CCCCC(CNC)O1,0.2
C=CCC(CNC)OC(=C)C,19.1
CNC[C@@H]1C[C@H](C)CC[C]O1,47.9

isomer,energy
CN[C@](F)(C(=O)F)[C@@H](N)C=N,0.0
CN1[C@@H](N)[C@H](N)[C@@]1(F)C(=O)F,2.6
CN1C(F)=C(F)O[C@@H](N)[C@@H]1N,19.2
C=N[C@@H](N)[C@H](N)/C(F)=C(\O)F,24.3

isomer,energy
C=C=C(C)C(CC)[SiH2]Cl,0.0
C=C=C(C)C([SiH3])(Cl)CC,37.5
C=C=C(Cl)C(C)([SiH3])CC,41.0

isomer,energy
CCSC(F)P(C)O,0.0
CCOP(C)C(F)S,7.7
CCO[PH]1(C)SC1F,20.5

isomer,energy
O=CO/C=N\Cl,0.0
N=C(Cl)C1OO1,55.1
Cl/N=C\C1OO1,82.5
[O-]/[O+]=C\C=N/Cl,104.0

isomer,energy
C=CC(=C=S)[SiH](C)F,0.0
C=C(C=C=S)[SiH](C)F,6.5
CC(=C=C=S)[SiH](C)F,14.9
C[C@@H]1C(=C=S)[Si@@]1(C)F,15.3
C=C(C#CS)[SiH](C)F,19.2
C/C(C#CS)=[Si](/C)F,40.0